Computed reactions and their energies (gas phase, electronic energies; reactants and products apart; closed-shell steps only)

reaction, reaction energy (kcal/mol)
CCC(C)(C=O)OCF>>CC/C(C)=C/O.O=CF  +5.0 ± 0.6
CCC(C)(C=O)OCF>>C/C(=C/O)OCF.C=C  +33.5 ± 0.6
CCC(C)(C=O)OCF>>C=C(CC)OCF.C=O  +30.5 ± 0.6
CCC(C)(C=O)OCF>>CC.CC(=C=O)OCF  +36.9 ± 0.6
CCC(C)(C=O)OCF>>C/C=C(\C)OCF.C=O  +30.2 ± 0.6
OC#CCC=S>>O=C=C1CC1S  -13.5 ± 0.4
OC#CCC=S>>OC1=C=CCS1  -5.5 ± 0.4
OC#CCC=S>>C=C=C(O)C=S  -18.0 ± 0.4
OC#CCC=S>>OC#C/C=C/S  -2.7 ± 0.4
OC#CCC=S>>O=C=CCC=S  -30.2 ± 0.4
NCC(=C=O)C1CCC1>>C=C(C(N)=O)C1CCC1  -24.9 ± 0.6
NCC(=C=O)C1CCC1>>NCC1=CCCCC1=O  -35.7 ± 0.6
NCC(=C=O)C1CCC1>>O=C1NCC1C1CCC1  -17.4 ± 0.6
NCC(=C=O)C1CCC1>>C1=CCC1.NCC=C=O  +29.2 ± 0.6
[SiH3]CCC1CO1>>[SiH3]OCC1CC1  -26.8 ± 0.4
[SiH3]CCC1CO1>>CC1CC[SiH2]O1  -60.6 ± 0.4
[SiH3]CCC1CO1>>CC(=O)CC[SiH3]  -29.0 ± 0.4
[SiH3]CCC1CO1>>O=CCCC[SiH3]  -21.6 ± 0.4
[SiH3]CCC1CO1>>OC/C=C/C[SiH3]  -11.4 ± 0.4
[SiH3]CCC1CO1>>C1CC[SiH2]OC1  -60.0 ± 0.4
[SiH3]CCC1CO1>>OC/C=C\C[SiH3]  -10.3 ± 0.4
[SiH3]CCC1CO1>>OCC1([SiH3])CC1  -5.5 ± 0.4
[SiH3]CCC1CO1>>C1CC12CO2.[SiH4]  +46.3 ± 0.4
CC1(C)N=C1O.O=C1C(F)=C1Cl>>CC1(C)C(O)=[N+]1C1(F)C([O-])=C1Cl  +4.9 ± 0.9
CC1(C)N=C1O.O=C1C(F)=C1Cl>>CC1(C)C(=O)N1C1(O)C(F)=C1Cl  -14.4 ± 0.8
CC1(C)N=C1O.O=C1C(F)=C1Cl>>CC1(C)N2[C@]3(Cl)C(F)=C3O[C@@]21O  +11.5 ± 0.8
CC1(C)N=C1O.O=C1C(F)=C1Cl>>CC1(C)NC1=O.O=C1C(F)=C1Cl  -8.7 ± 0.8
F/C(=C\OCNP)CBr>>C=NP.O=CC(F)CBr  +13.0 ± 0.6
F/C(=C\OCNP)CBr>>C=NP.O/C=C(\F)CBr  +17.5 ± 0.6
F/C(=C\OCNP)CBr>>F[C@H](CBr)[C@@H]1OCNP1  -22.5 ± 0.6
C=C/C(CO)=C(\C)CO>>CC1(CO)CC=C1CO  +5.6 ± 0.4
C=C/C(CO)=C(\C)CO>>C=O.CC=C=C(C)CO  +30.7 ± 0.4
C=C/C(CO)=C(\C)CO>>C/C(CO)=C1\CCOC1  -7.3 ± 0.4
C=C/C(CO)=C(\C)CO>>C=C/C=C(\C)CO.C=O  +17.8 ± 0.4
C[C@]1(CO)[SiH2][C@H]1CCF>>C=C(C)C(CCF)[SiH2]O  -54.8 ± 0.6
C[C@]1(CO)[SiH2][C@H]1CCF>>CC(CO)([SiH2]F)C1CC1  -52.8 ± 0.6
C[C@]1(CO)[SiH2][C@H]1CCF>>C=C[C@@H]1[SiH2][C@]1(C)CO.F  +9.8 ± 0.6
C[C@H]1CC[C@H]1BO>>CCC/C=C\BO  -7.6 ± 0.5
C[C@H](F)CC[C@@H](C)OCF>>C=CCCC(C)OCF.F  +16.9 ± 0.7
C[C@H](F)CC[C@@H](C)OCF>>C=CCCC(C)F.OCF  +21.5 ± 0.7
C[C@H](F)CC[C@@H](C)OCF>>CCCCC(C)F.O=CF  -1.5 ± 0.7
C[C@H](F)CC[C@@H](C)OCF>>CC(=O)CCC(C)F.CF  +6.4 ± 0.7
C[C@H](F)CC[C@@H](C)OCF>>C[C@@H](O)C[C@H](CF)[C@H](C)F  +0.1 ± 0.7
CO[SiH2]OC1(C)CC1>>CO[SiH2]CCC(C)=O  +5.0 ± 0.6
CO[SiH2]OC1(C)CC1>>C/C=C(\C)O[SiH2]OC  -10.2 ± 0.6
CO[SiH2]OC1(C)CC1>>C=C(C)CO[SiH2]OC  -4.7 ± 0.6
CO[SiH2]OC1(C)CC1>>C=C1CC1.CO[SiH2]O  +26.4 ± 0.6
CO[SiH2]OC1(C)CC1>>C=O.CC1(O[SiH3])CC1  +53.5 ± 0.6
CO[SiH2]OC1(C)CC1>>CC1=CC1.CO[SiH2]O  +37.9 ± 0.6
CO[SiH2]OC1(C)CC1>>C.CC1(O[SiH]=O)CC1  +13.3 ± 0.6
CO[SiH2]OC1(C)CC1>>CCC1(O[SiH2]O)CC1  -12.6 ± 0.6
PC1CCONS1>>P=CCCO[NH2+][S-]  +27.8 ± 0.6
PC1CCONS1>>PC1CCO[NH+]1[S-]  +14.3 ± 0.5
PC1CCONS1>>PNOCCC=S  +7.5 ± 0.5
PC1CCONS1>>[O-][NH+]1CCC(P)S1  +14.4 ± 0.5
PC1CCONS1>>C=CC(P)SNO  +7.5 ± 0.5